Isomers, calculated energies in kJ/mol (gas phase, no zero-point energy; best shapes found)

isomer,energy
C#CC1=NC=COC(F)(F)O1,0
FC1(F)OC2=C=CC(C=N2)O1,170 ± 3
FC1(F)OC2=NCC(C#C2)O1,331 ± 3
FC1(F)OC2=N[C@H]3C2=C[C@H]3O1,348 ± 3

isomer,energy
N=c1cc[nH]cc1,0
C=C1N/C1=C/C=N,269 ± 2
[NH-]C1=C=CC=[NH+]C1,284 ± 9
C1=C2N=C2CNC1,355 ± 2
C1=CC2=C(CN1)N2,366 ± 2